Calculated start, saddle point and product (electronic energies, gas phase; ±6 kJ/mol)

CNC1CC1=N → C=C([NH-])/C=[NH+]/C (ring opening)

14
reactant, positions in Å
C -0.989 -1.696 0.611
N -1.069 -0.380 -0.007
C 0.167 0.022 -0.602
C 1.415 0.437 0.252
C 0.625 1.407 -0.505
N 0.465 2.634 -0.748
H -0.794 -2.436 -0.163
H -0.196 -1.776 1.363
H -1.942 -1.938 1.075
H -1.372 0.313 0.665
H 0.412 -0.520 -1.509
H 2.393 0.148 -0.111
H 1.299 0.436 1.328
H -0.351 2.761 -1.348

14
transition state, 56 kJ/mol above the reactant
C -1.261 -1.827 0.013
N -0.899 -0.439 -0.201
C 0.368 -0.032 -0.387
C 1.808 0.961 0.663
C 0.753 1.344 -0.211
N 0.075 2.439 -0.282
H -1.770 -2.243 -0.856
H -0.362 -2.408 0.205
H -1.913 -1.918 0.878
H -1.544 0.270 0.108
H 1.072 -0.766 -0.747
H 2.591 0.305 0.318
H 1.920 1.443 1.624
H -0.774 2.284 -0.826

14
product, 47 kJ/mol relative to the reactant
C -1.367 -1.845 -0.431
N -0.882 -0.492 -0.262
C 0.364 -0.153 -0.035
C 2.033 1.218 0.764
C 0.735 1.218 0.222
N -0.056 2.262 0.108
H -2.031 -1.897 -1.290
H -0.520 -2.503 -0.599
H -1.905 -2.175 0.456
H -1.554 0.263 -0.202
H 1.102 -0.943 -0.035
H 2.632 0.321 0.742
H 2.445 2.112 1.210
H -0.936 2.028 -0.345

Bond lengths, start to saddle to product (Å; atoms in order): C3-C4 1.57, 2.04, 2.30


C=CC(S)(C[SiH3])C(O)O → C/C=C(/S)C[SiH3].O=CO (loss of formic acid)

21
reactant, positions in Å
C -0.159 2.201 -0.707
C -0.276 1.462 0.396
C 0.382 0.137 0.651
S 1.550 0.328 2.061
C 1.225 -0.398 -0.506
Si 0.382 -1.131 -2.032
C -0.691 -0.905 1.038
O -1.384 -0.554 2.209
O -1.623 -1.044 0.015
H -0.675 3.147 -0.790
H 0.448 1.899 -1.547
H -0.906 1.814 1.205
H 0.788 1.137 2.806
H 1.866 -1.200 -0.125
H 1.911 0.384 -0.838
H -0.689 -0.283 -2.582
H -0.109 -2.495 -1.782
H 1.457 -1.216 -3.046
H -0.213 -1.881 1.148
H -0.775 -0.655 2.945
H -2.058 -0.193 -0.106

21
transition state, 171 kJ/mol above the reactant
C -0.870 1.749 -0.634
C -0.147 1.504 0.540
C 0.642 0.360 0.688
S 1.547 0.138 2.222
C 1.413 -0.233 -0.479
Si 0.621 -1.219 -1.891
C -0.934 -0.839 0.827
O -1.534 -0.607 2.038
O -1.656 -0.643 -0.204
H -1.555 2.587 -0.633
H -0.400 1.546 -1.589
H -0.476 1.997 1.448
H 0.855 1.013 2.962
H 2.163 -0.928 -0.084
H 1.992 0.565 -0.954
H -0.314 -0.447 -2.725
H 0.014 -2.479 -1.432
H 1.790 -1.566 -2.731
H -0.269 -1.705 0.815
H -0.895 -0.833 2.724
H -1.534 0.597 -0.492

21
product, -26 kJ/mol relative to the reactant
C -0.536 1.993 -0.937
C -0.162 1.396 0.383
C 0.898 0.611 0.614
S 1.235 -0.088 2.212
C 1.898 0.156 -0.413
Si 1.343 -1.423 -1.270
C -2.348 -1.194 0.737
O -1.862 -1.245 1.988
O -3.496 -0.963 0.503
H -0.571 3.081 -0.869
H 0.157 1.724 -1.730
H -0.823 1.624 1.213
H 0.286 0.574 2.885
H 2.869 -0.011 0.057
H 2.045 0.929 -1.169
H 0.115 -1.147 -2.042
H 1.036 -2.452 -0.255
H 2.393 -1.923 -2.175
H -1.596 -1.388 -0.040
H -0.900 -1.356 1.957
H -1.531 1.658 -1.233

Changing bonds at start, saddle and product (Å; atoms numbered as listed): C3-C7 1.54, 1.98, 3.72; O9-H21 0.96, 1.28, 3.71; C1-H21 3.11, 1.34, 1.09


C/C=C1\ONSCN1C → C/C=C(\[O-])N(C)C[S+]=N (ring opening)

19
reactant, positions in Å
C 0.018 -2.031 1.969
C 0.512 -0.977 1.028
C -0.283 -0.260 0.226
O -1.632 -0.573 0.169
N -2.434 0.513 -0.308
S -2.183 0.714 -1.979
C -0.348 0.736 -1.952
N 0.086 0.832 -0.569
C 1.463 1.267 -0.435
H 0.378 -1.848 2.982
H 0.374 -3.020 1.674
H -1.068 -2.061 1.991
H 1.574 -0.790 0.980
H -2.069 1.335 0.169
H 0.010 1.610 -2.493
H 0.020 -0.171 -2.441
H 1.591 2.187 -0.999
H 2.179 0.523 -0.807
H 1.676 1.461 0.612

19
transition state, 67 kJ/mol above the reactant
C 0.059 -1.935 2.118
C 0.556 -0.939 1.126
C -0.249 -0.435 0.133
O -1.413 -0.937 -0.116
N -2.564 0.730 -0.382
S -2.256 0.877 -1.960
C -0.411 0.661 -2.008
N 0.110 0.671 -0.665
C 1.408 1.285 -0.473
H 0.369 -1.659 3.127
H 0.462 -2.931 1.921
H -1.024 -2.000 2.080
H 1.603 -0.672 1.139
H -1.796 1.167 0.130
H 0.030 1.476 -2.572
H -0.243 -0.286 -2.528
H 1.439 2.220 -1.026
H 2.234 0.649 -0.810
H 1.549 1.505 0.582

19
product, -22 kJ/mol relative to the reactant
C 0.679 -1.871 2.177
C 0.877 -0.811 1.166
C -0.079 -0.643 0.084
O -1.063 -1.380 -0.026
N -2.931 1.148 -0.376
S -2.082 1.702 -1.621
C -0.745 0.497 -1.930
N 0.166 0.356 -0.826
C 1.157 1.399 -0.614
H 0.653 -1.447 3.183
H 1.510 -2.581 2.161
H -0.247 -2.405 1.987
H 1.750 -0.179 1.222
H -2.583 0.224 -0.108
H -0.213 0.856 -2.811
H -1.202 -0.467 -2.134
H 0.980 2.185 -1.343
H 2.171 1.024 -0.750
H 1.066 1.843 0.375

Bond lengths, start to saddle to product (Å; atoms in order): O4-N5 1.43, 2.04, 3.16